Calculated start, saddle point and product (electronic energies, gas phase; ±0.6 kcal/mol)

C#CC(=O)C1(C)CCN1 → C=C=C=O.CC1=NCC1

Reactant (Å):
C 2.800 -0.767 -1.464
C 1.617 -0.859 -1.243
C 0.189 -0.937 -0.934
O -0.572 -1.543 -1.654
C -0.230 -0.175 0.316
C 0.319 -0.848 1.556
C -1.719 0.205 0.263
C -1.254 1.547 -0.331
N 0.110 1.267 0.187
H 3.839 -0.704 -1.675
H 0.042 -0.259 2.427
H -0.088 -1.855 1.659
H 1.406 -0.913 1.514
H -2.351 -0.427 -0.351
H -2.134 0.314 1.261
H -1.321 1.558 -1.422
H -1.696 2.455 0.071
H 0.878 1.475 -0.441

Transition state (Å), 46 kcal/mol above it:
C 1.978 0.114 -1.401
C 1.341 -1.002 -1.506
C 0.191 -1.462 -0.862
O -0.576 -2.359 -0.839
C -0.210 -0.101 0.546
C 0.151 -0.937 1.738
C -1.583 0.352 0.064
C -0.783 1.545 -0.499
N 0.391 1.097 0.311
H 2.843 0.486 -1.924
H -0.187 -0.431 2.643
H -0.315 -1.919 1.691
H 1.233 -1.053 1.801
H -2.128 -0.296 -0.616
H -2.225 0.638 0.895
H -0.601 1.486 -1.572
H -1.117 2.545 -0.232
H 1.429 0.833 -0.500

Product (Å), at 16 kcal/mol:
C 2.311 -0.087 -1.749
C 1.536 -1.155 -1.932
C 0.452 -1.710 -1.466
O -0.472 -2.382 -1.218
C -0.438 0.218 1.002
C 0.048 -0.801 1.962
C -1.783 0.489 0.384
C -0.973 1.612 -0.309
N 0.242 1.153 0.429
H 3.194 0.064 -2.357
H -0.482 -0.713 2.912
H -0.142 -1.802 1.573
H 1.114 -0.672 2.133
H -2.168 -0.297 -0.263
H -2.564 0.816 1.069
H -0.862 1.518 -1.388
H -1.256 2.632 -0.054
H 2.078 0.654 -0.989

Changing bonds at start, saddle and product (Å; atoms numbered as listed): C3-C5 1.52, 2.00, 3.26; N9-H18 1.01, 1.34, 2.37; C1-H18 3.12, 1.28, 1.09


CC1=NC(O)SC1 → C/C(CS)=N/C=O

Reactant (Å):
C 0.555 -0.986 -1.651
C 0.187 -0.195 -0.439
N 0.556 -0.548 0.724
C 0.122 0.325 1.790
O -0.534 -0.357 2.805
S -0.951 1.647 1.055
C -0.632 1.061 -0.615
H 1.105 -0.361 -2.355
H -0.345 -1.331 -2.162
H 1.164 -1.839 -1.371
H 0.992 0.781 2.256
H -1.352 -0.707 2.441
H -1.556 0.844 -1.150
H -0.070 1.795 -1.193

Transition state (Å), 41 kcal/mol above it:
C 0.568 -0.921 -1.620
C 0.203 -0.131 -0.404
N 0.777 -0.385 0.704
C 0.526 -0.057 1.961
O -0.567 -0.357 2.578
S -1.273 1.801 0.967
C -0.840 0.944 -0.537
H 1.007 -0.258 -2.365
H -0.331 -1.351 -2.059
H 1.272 -1.709 -1.375
H 1.383 0.246 2.553
H -1.261 0.250 2.001
H -1.704 0.415 -0.954
H -0.520 1.643 -1.314

Product (Å), at 10 kcal/mol:
C 0.864 -0.685 -1.649
C 0.293 -0.239 -0.338
N 0.851 -0.607 0.739
C 0.361 -0.351 2.013
O -0.638 -0.862 2.468
S -1.098 1.999 0.718
C -0.956 0.617 -0.439
H 1.268 0.175 -2.186
H 0.079 -1.114 -2.274
H 1.649 -1.416 -1.490
H 1.036 0.269 2.615
H -1.647 1.314 1.727
H -1.826 -0.031 -0.341
H -0.998 1.060 -1.431

Changing bonds at start, saddle and product (Å; atoms numbered as listed): C4-S6 1.85, 2.77, 3.05; O5-H12 0.96, 1.09, 2.51; S6-H12 2.76, 1.86, 1.34